Isomers by computed energy, kcal/mol (electronic energies, gas phase; best shapes found; from a machine-learned potential)

CN(CCl)C1CCCC1 < CN(C)[C@H]1CC[C@@H](Cl)C1 < C=CC(Cl)C[CH-][NH+](C)C
0.0, 4.1 ± 0.6, 77.4 ± 0.6

C[C@H]1S[C@@]1(C)CS < C[C@H]1SC[C@]1(C)S < C=CC(C)(S)CS
0.0, 1.9 ± 0.5, 7.7 ± 0.5

CS(=O)(=O)[C@H]1CC[C@@H](F)C1 < C=S(=O)(O)C1CCC(F)C1 < C=CC(F)CC=S(C)(=O)O
0.0, 44.9 ± 0.7, 63.4 ± 0.7

C[C@H](BCl)[C@H](C)[SiH2]F < C[C@H](F)[C@H](C)B([SiH3])Cl < C[C@H](F)[C@H](C)B[SiH2]Cl
0.0, 48.6 ± 0.6, 49.5 ± 0.6

[CH2-]/[N+]([SiH3])=N\CO < OC/N=N\C[SiH3] < OCNN1C[SiH2]1 < OC/N=[NH+]\C[SiH2-]
0.0, 2.1 ± 0.4, 2.8 ± 0.4, 35.6 ± 2.0

C/C(O[Si](C)(C)C)=[O+]/CP(C)C < CP(C)C/[O+]=C(\O)C[Si](C)(C)C < C=C(O)[O+](CP(C)C)[Si](C)(C)C
0.0, 22.4 ± 0.9, 37.6 ± 0.9